Lowest calculated barriers found (electronic energies, gas phase; products apart; machine-learned potential)

Reactions of CNOC(=S)C(=O)Cl
* CN1OC(=S)C1=O.Cl, Ea = 1.08 ± 0.02 eV, energy change +0.50 ± 0.02 eV
* C=N.O=C(S)C(=O)Cl, Ea = 1.32 ± 0.02 eV, energy change -0.99 ± 0.03 eV
* CN1OC(=S)C1(O)Cl, Ea = 2.02 ± 0.03 eV, energy change +0.43 ± 0.02 eV
* C=N.O=C(Cl)C(O)=S, Ea = 2.21 ± 0.03 eV, energy change -0.85 ± 0.02 eV
* Cl.O=C1CNOC1=S, Ea = 3.00 ± 0.03 eV, energy change +0.26 ± 0.03 eV

Reactions of C=COC(C#N)N=C
* N#C/C=N/CCC=O, Ea = 1.13 ± 0.02 eV, energy change -0.95 ± 0.02 eV
* C=NC=C=NCC=O, Ea = 1.80 ± 0.02 eV, energy change +0.47 ± 0.02 eV
* C=C=O.C=NC=C=N, Ea = 2.86 ± 0.02 eV, energy change +1.10 ± 0.02 eV
* C[C@@H]1C=N[C@H](C#N)O1, Ea = 3.68 ± 0.02 eV, energy change -1.18 ± 0.02 eV

Reactions of C#C/C(C#CCOC)=C\O
* C=C=C(C#CCOC)C=O, Ea = 1.65 ± 0.02 eV, energy change -0.22 ± 0.02 eV
* C#CC1=C=C(COC)C1O, Ea = 3.40 ± 0.09 eV, energy change +2.90 ± 0.09 eV

Reactions of CC1=CO[C@@H](F)[C@@H]1Br
* CC1=C[C@H](F)O[C@H]1Br, Ea = 1.63 ± 0.02 eV, energy change -0.02 ± 0.02 eV
* C/C(C=O)=C/C(F)Br, Ea = 2.21 ± 0.03 eV, energy change +0.45 ± 0.03 eV
* CC1=CO[C@H](Br)[C@H]1F, Ea = 2.33 ± 0.02 eV, energy change +0.27 ± 0.02 eV
* Cc1cocc1Br.F, Ea = 2.44 ± 0.02 eV, energy change +0.25 ± 0.02 eV
* C[C@@]1(C=O)[C@@H](F)[C@@H]1Br, Ea = 2.87 ± 0.09 eV, energy change +0.92 ± 0.03 eV
* C[C@]1(C=O)[C@@H](F)[C@@H]1Br, Ea = 3.09 ± 0.09 eV, energy change +0.90 ± 0.02 eV